Computed reactions, easiest found (gas phase, no zero-point energy; reactants and products apart; closed-shell steps only; machine-learned potential)

Reactions of NC(=O)CCCl.[SiH4]
→ NC(CCCl)O[SiH3]: activation energy 37 ± 1 kcal/mol, energy change -25 ± 1 kcal/mol
→ O=C(CCCl)N[SiH3].[H][H]: activation energy 54 ± 1 kcal/mol, energy change -8 ± 1 kcal/mol

* * *

Reactions of CC(Cl)B(O)O.CO
→ COB(O)C(C)O.Cl: activation energy 38 ± 1 kcal/mol, energy change 9 ± 1 kcal/mol
→ CCCl.COB(O)O: activation energy 40 ± 1 kcal/mol, energy change -28 ± 1 kcal/mol
→ CCCl.OCB(O)O: activation energy 69 ± 1 kcal/mol, energy change -1 ± 1 kcal/mol

* * *

Reactions of C=C(CN)C(=O)N=O
→ C=C(C=[NH2+])C(=O)N[O-]: activation energy 33 ± 2 kcal/mol, energy change 8 ± 2 kcal/mol
→ C=C(C=[NH2+])/C([O-])=N\O: activation energy 37 ± 2 kcal/mol, energy change 10 ± 2 kcal/mol
→ C=C=C(O)N=O.C=N: activation energy 57 ± 2 kcal/mol, energy change 40 ± 2 kcal/mol

* * *

Reactions of C=NNSC=S.NNC1=NC1
→ C=NN(SC=S)C1(NN)CN1: activation energy 30 ± 1 kcal/mol, energy change -19 ± 1 kcal/mol
→ C=NNSC=S.CN=C=NN: activation energy 52 ± 1 kcal/mol, energy change -14 ± 1 kcal/mol

* * *

Reactions of CC(=N)P(O)CF
→ C=P(O)(F)C(C)=N: activation energy 58 ± 1 kcal/mol, energy change -12 ± 1 kcal/mol
→ C=C(N)P(O)CF: activation energy 71 ± 1 kcal/mol, energy change 5 ± 1 kcal/mol
→ CC(=N)/P=C/F.O: activation energy 73 ± 1 kcal/mol, energy change 37 ± 1 kcal/mol

* * *

Reactions of C=CN/C=C(/[SiH3])NC
→ C/N=C(\[SiH3])[C@@H]1N[C@@H]1C: activation energy 45 ± 1 kcal/mol, energy change 9 ± 1 kcal/mol
→ C/C=N/C=C(/[SiH3])NC: activation energy 63 ± 1 kcal/mol, energy change -7 ± 1 kcal/mol
→ C#C.CNC([SiH3])C=N: activation energy 81 ± 1 kcal/mol, energy change 42 ± 1 kcal/mol